Calculated reaction energies (gas phase, no zero-point energy; products apart; from a machine-learned potential, ±0.5 kcal/mol)

Start: N=CCCCO

| product | reaction energy (kcal/mol) |
|---|---|
| NC1CCCO1 | -9 |
| C=CN.C=CO | +24 |
| N/C=C/CCO | +2 |
| C=CCC=N.O | +14 |
| OC1CCCN1 | -10 |
| C1=NCCC1.O | -1 |
| N=CCCC=O.[H][H] | +25 |
| C=O.CCC=N | +20 |
| C#N.CCCO | +10 |